Computed reactions, easiest found (gas phase, no zero-point energy; reactants and products apart; closed-shell steps only)

**CN(C)c1ccccn1**
→ CN(C)C1=NC=C=CC1: Ea = 473 ± 3 kJ/mol, ΔE = 299 ± 3 kJ/mol

---

**C=CCN=C=C=NC**
→ C=CC/C(C#N)=N/C: Ea = 35 ± 2 kJ/mol, ΔE = -214 ± 2 kJ/mol
→ C=C/C=N\[C]/C=N\C: Ea = 140 ± 3 kJ/mol, ΔE = -25 ± 2 kJ/mol

---

**CCC(C#N)(CC)ON**
→ CCC(=C=N)CC.N=O: Ea = 238 ± 3 kJ/mol, ΔE = 216 ± 3 kJ/mol
→ CCC1(CC)ONC1=N: Ea = 368 ± 3 kJ/mol, ΔE = 51 ± 3 kJ/mol

---

**C[C@@]1(O)CC[C@H]([SiH3])C1=O**
→ CC1(O)CCC=C1O[SiH3]: Ea = 143 ± 3 kJ/mol, ΔE = -41 ± 3 kJ/mol
→ C[C@]12CC[C@H]([SiH2]O1)C2=O.[H][H]: Ea = 203 ± 3 kJ/mol, ΔE = 1 ± 3 kJ/mol
→ C[C@@]12CC[C@H]([SiH3])[C@]1(O)O2: Ea = 218 ± 3 kJ/mol, ΔE = 76 ± 3 kJ/mol
→ CC(O)(C=O)CCC=[SiH2]: Ea = 283 ± 3 kJ/mol, ΔE = 180 ± 3 kJ/mol
→ CC1=CCC([SiH3])C1=O.O: Ea = 287 ± 3 kJ/mol, ΔE = 30 ± 3 kJ/mol
→ CC1(O)CCC([SiH3])=C1O: Ea = 294 ± 3 kJ/mol, ΔE = 33 ± 3 kJ/mol
→ C=C1CCC([SiH3])C1=O.O: Ea = 301 ± 3 kJ/mol, ΔE = 64 ± 3 kJ/mol
→ CCC([SiH3])C(=O)C(C)=O: Ea = 378 ± 3 kJ/mol, ΔE = 30 ± 3 kJ/mol

---

**CC1=C(N(C)N)CCCC1C**
→ C=NC1=C(C)C(C)CCC1.N: Ea = 320 ± 3 kJ/mol, ΔE = -51 ± 3 kJ/mol

---

**C1=C(C2CO2)CC1.C=CO**
→ O=CCC1(C2CO2)CCC1: Ea = 114 ± 2 kJ/mol, ΔE = -145 ± 2 kJ/mol
→ O=CC[C@@H]1CC[C@H]1[C@H]1CO1: Ea = 119 ± 2 kJ/mol, ΔE = -148 ± 2 kJ/mol
→ OCC[C@@]1([C@H]2CO2)C=CC1: Ea = 159 ± 2 kJ/mol, ΔE = -87 ± 2 kJ/mol
→ C=COC1(C2CO2)CCC1: Ea = 211 ± 2 kJ/mol, ΔE = -80 ± 2 kJ/mol

---

**CS.FC(F)(F)OC1=CCC1**
→ CSC1(OC(F)(F)F)CCC1: Ea = 183 ± 3 kJ/mol, ΔE = -115 ± 3 kJ/mol
→ CS[C@@H]1CC[C@H]1OC(F)(F)F: Ea = 209 ± 3 kJ/mol, ΔE = -115 ± 3 kJ/mol
→ OC(F)(F)F.SCC1=CCC1: Ea = 340 ± 3 kJ/mol, ΔE = -38 ± 3 kJ/mol
→ FC(F)(F)OC1(CS)CCC1: Ea = 358 ± 3 kJ/mol, ΔE = -117 ± 3 kJ/mol

---

**COC(Cl)NCCl**
→ CO/C=N/CCl.Cl: Ea = 102 ± 2 kJ/mol, ΔE = 40 ± 2 kJ/mol
→ C=NC(Cl)OC.Cl: Ea = 135 ± 2 kJ/mol, ΔE = 88 ± 2 kJ/mol
→ Cl.ClCNC1CO1: Ea = 221 ± 2 kJ/mol, ΔE = 98 ± 2 kJ/mol
→ CCl.O=CNCCl: Ea = 251 ± 2 kJ/mol, ΔE = -23 ± 2 kJ/mol
→ CO.Cl/C=N/CCl: Ea = 262 ± 2 kJ/mol, ΔE = 93 ± 2 kJ/mol

---

**CB1CC[C@@]1(C)[C@@H](C)O**
→ C=C(CCBC)C(C)O: Ea = 113 ± 3 kJ/mol, ΔE = 22 ± 3 kJ/mol
→ CB[C@H]1C[C@@]1(C)[C@@H](C)O: Ea = 242 ± 3 kJ/mol, ΔE = 18 ± 3 kJ/mol

---

**C=[O+][O-].NCC1=CCC1**
→ NC[C@@]12CC[C@@H]1COO2: Ea = -14 ± 3 kJ/mol, ΔE = -313 ± 3 kJ/mol
→ NC[C@@]12CC[C@@H]1OOC2: Ea = -7 ± 3 kJ/mol, ΔE = -304 ± 3 kJ/mol
→ C=O.NC[C@@]12CC[C@@H]1O2: Ea = 32 ± 3 kJ/mol, ΔE = -347 ± 3 kJ/mol

---

**C1=C(c2ccco2)CC1.c1c[nH]cn1**
→ C1=C[C@@H]2C(=C3CC[C@@H]3[C@@H]3N=CN[C@@H]32)O1: Ea = 141 ± 4 kJ/mol, ΔE = -24 ± 4 kJ/mol
→ C1=NC[C@@H]([C@@H]2CC=C2c2ccco2)N1: Ea = 169 ± 4 kJ/mol, ΔE = -25 ± 4 kJ/mol
→ C1=NC=N[C@@H]1[C@H]1C=C(C2=CCC2)OC1: Ea = 193 ± 4 kJ/mol, ΔE = 32 ± 4 kJ/mol
→ C1=CC(c2ccco2)(N2C=CNC2)C1: Ea = 237 ± 9 kJ/mol, ΔE = 92 ± 4 kJ/mol

---

**C#[N+][O-].C1=C(c2ccccc2)CC1**
→ C1=C[C@@H]2ON=C[C@@H]2C(C2=CCC2)=C1: Ea = 76 ± 4 kJ/mol, ΔE = -60 ± 4 kJ/mol